Computed reactions, easiest found (electronic energies, gas phase; reactants and products apart)

C=CC1=C[C@@H](C)[C@@]1(C)CF
  C=CC(/C=C/C)=C(\C)CF   ΔE = -3.1 ± 0.7 kcal/mol; Ea = 34.4 ± 0.7 kcal/mol
  C=CC(/C=C\C)=C(/C)CF   ΔE = -3.9 ± 0.7 kcal/mol; Ea = 44.4 ± 0.7 kcal/mol
  CC=C=CC(C)/C(C)=C\F   ΔE = 10.3 ± 0.7 kcal/mol; Ea = 61.8 ± 0.7 kcal/mol


CC/C(F)=C(\O)C/N=C/O
  CC/C(F)=C(\O)CNC=O   ΔE = -14.3 ± 0.7 kcal/mol; Ea = 37.6 ± 0.7 kcal/mol
  CCC(F)C(=O)C/N=C/O   ΔE = -8.3 ± 0.7 kcal/mol; Ea = 65.6 ± 0.7 kcal/mol
  CC[C@@H](F)[C@]1(O)CN1C=O   ΔE = 5.7 ± 0.7 kcal/mol; Ea = 70.8 ± 0.8 kcal/mol
  C.C=C(F)C(=O)C/N=C/O   ΔE = 12.6 ± 0.7 kcal/mol; Ea = 71.9 ± 0.7 kcal/mol
  CC=C=C(O)C/N=C/O.F   ΔE = 26.8 ± 0.7 kcal/mol; Ea = 77.4 ± 0.7 kcal/mol


CCSC(C)=O.[S-]C1=NC[O+]=C1
  CCSC(=O)CC1OCN=C1S   ΔE = -44.5 ± 0.9 kcal/mol; Ea = 27.1 ± 0.9 kcal/mol
  CCSC(=O)CSC1=NCOC1   ΔE = -41.0 ± 0.9 kcal/mol; Ea = 39.6 ± 2.2 kcal/mol
  CC(=O)SCCSC1=NCOC1   ΔE = -43.6 ± 0.9 kcal/mol; Ea = 40.4 ± 2.2 kcal/mol
  CCC1OCN=C1SSC(C)=O   ΔE = -48.3 ± 0.9 kcal/mol; Ea = 62.0 ± 2.2 kcal/mol


CO/C(O)=C1\CN1CO
  C=C(NCO)C(=O)OC   ΔE = -55.7 ± 0.6 kcal/mol; Ea = 33.1 ± 0.6 kcal/mol
  C=O.COC(O)C1=NC1   ΔE = 15.3 ± 0.6 kcal/mol; Ea = 43.2 ± 0.6 kcal/mol
  CO.O=C=C1CN1CO   ΔE = 21.1 ± 0.6 kcal/mol; Ea = 48.2 ± 0.7 kcal/mol
  C=O.CO/C(O)=C1\CN1   ΔE = 20.9 ± 0.6 kcal/mol; Ea = 51.1 ± 0.6 kcal/mol


S=C=NCC=C1CC1
  C=CC1(SC#N)CC1   ΔE = -6.9 ± 0.6 kcal/mol; Ea = 28.2 ± 0.6 kcal/mol
  S=CN1CC1C1=CC1   ΔE = 44.8 ± 0.6 kcal/mol; Ea = 78.1 ± 0.7 kcal/mol


CC/C(Br)=N\O.CN1CO1
  CCC(Br)N=O.CN1CO1   ΔE = 15.5 ± 0.7 kcal/mol; Ea = 42.0 ± 0.7 kcal/mol


CC(=N)CO/C(O)=C(/O)Cl
  CC1(N)CO/C(=C(/O)Cl)O1   ΔE = -5.7 ± 0.7 kcal/mol; Ea = 47.4 ± 0.8 kcal/mol
  CC(=N)CO.O=C=C(O)Cl   ΔE = 27.0 ± 0.7 kcal/mol; Ea = 53.5 ± 0.7 kcal/mol
  C[C@@H]1COC(=O)[C@](O)(Cl)N1   ΔE = -34.4 ± 0.7 kcal/mol; Ea = 60.6 ± 0.7 kcal/mol
  CC(=N)COC(O)=C=O.Cl   ΔE = 32.0 ± 0.7 kcal/mol; Ea = 65.7 ± 0.7 kcal/mol
  CC(=N)COC(=O)C(=O)Cl.[H][H]   ΔE = 1.4 ± 0.7 kcal/mol; Ea = 70.7 ± 0.7 kcal/mol
  C=C(N)CO/C(O)=C(/O)Cl   ΔE = 6.7 ± 0.7 kcal/mol; Ea = 75.4 ± 0.7 kcal/mol


OCC1(F)C=CCO1
  F.O/C=C1\C=CCO1   ΔE = 18.9 ± 0.6 kcal/mol; Ea = 53.8 ± 0.6 kcal/mol
  C=O.FC1=CCCO1   ΔE = 28.9 ± 0.6 kcal/mol; Ea = 62.5 ± 0.6 kcal/mol
  F[C@@]12CO[C@@H]1CCO2   ΔE = 12.5 ± 0.6 kcal/mol; Ea = 77.0 ± 0.6 kcal/mol
  F[C@@]12CO[C@@H](CO1)C2   ΔE = 3.8 ± 0.6 kcal/mol; Ea = 86.1 ± 0.6 kcal/mol


C=C1CN1CS.C[C@@H]1N[C@H]1P
  C[C@@H]1N[C@H]1P[C@@]1(C)CN1CS   ΔE = -34.2 ± 0.8 kcal/mol; Ea = 43.2 ± 0.8 kcal/mol
  C[C@@H]1N[C@H]1P[C@]1(C)CN1CS   ΔE = -33.9 ± 0.8 kcal/mol; Ea = 46.8 ± 0.8 kcal/mol


C=CC(C)=S.C=CNC(F)F
  CC1=CCC(NC(F)F)CS1   ΔE = -40.2 ± 0.8 kcal/mol; Ea = 15.0 ± 0.8 kcal/mol
  C=CC(=C)SC(C)NC(F)F   ΔE = -15.9 ± 0.8 kcal/mol; Ea = 24.2 ± 0.8 kcal/mol
  C=C(NC(F)F)S/C(C)=C\C   ΔE = -21.1 ± 0.8 kcal/mol; Ea = 40.3 ± 0.8 kcal/mol
  C=CNC(F)(F)C/C=C(/C)S   ΔE = -22.4 ± 0.8 kcal/mol; Ea = 49.9 ± 0.9 kcal/mol
  C=CC(C)SN(C=C)C(F)F   ΔE = -7.1 ± 0.8 kcal/mol; Ea = 60.4 ± 0.8 kcal/mol


[SiH3]C(C(=S)S)C1=NCC1
  [SiH3]C(C(=S)[S-])C1=[NH+]CC1   ΔE = 6.7 ± 0.6 kcal/mol; Ea = 11.7 ± 0.6 kcal/mol
  C=NC(=C)C([SiH3])C(=S)S   ΔE = 0.1 ± 0.6 kcal/mol; Ea = 37.0 ± 0.7 kcal/mol
  [SiH3][C@@H]1C(S)(S)[C@@]12CC=N2   ΔE = 20.3 ± 0.6 kcal/mol; Ea = 57.3 ± 0.7 kcal/mol
  CC/N=C1\SC(=S)C1[SiH3]   ΔE = -16.8 ± 0.6 kcal/mol; Ea = 61.0 ± 0.6 kcal/mol


CC1(N)C=CO1
  C/C(N)=C\C=O   ΔE = -26.2 ± 0.4 kcal/mol; Ea = 8.4 ± 0.4 kcal/mol
  C#C.CC(N)=O   ΔE = 2.3 ± 0.5 kcal/mol; Ea = 52.5 ± 0.4 kcal/mol